Isomers by computed energy, kcal/mol (gas phase, electronic energies; best shapes found; ±0.6 kcal/mol)

isomer,energy
C[C@@H]1C#C[Si@@H](C)[Si@@H](C)O1,0
C[SiH2][SiH](C)C#CC(C)=O,16
C[SiH2][SiH](C)C#CCC=O,20
C[SiH2][Si@H](C)C#C[C@H]1CO1,44